Lowest calculated barriers found (electronic energies, gas phase; reactants and products apart)

reactant: N/C=C(/N)C1CO1
product: N=C/C(N)=C\CO
barrier: 85 ± 2 kJ/mol
reaction energy: -68 ± 2 kJ/mol

reactant: N/C=C(/N)C1CO1
product: N=C/C(N)=C/CO
barrier: 151 ± 2 kJ/mol
reaction energy: -92 ± 2 kJ/mol

reactant: N/C=C(/N)C1CO1
product: N[C]/C(N)=C/CO
barrier: 272 ± 2 kJ/mol
reaction energy: +64 ± 2 kJ/mol

reactant: CC#C[SiH2]O.COCC(C)Cl
product: COCC(C)/C(C)=C(/O)[SiH2]Cl
barrier: 218 ± 3 kJ/mol
reaction energy: -103 ± 3 kJ/mol

reactant: CC#C[SiH2]O.COCC(C)Cl
product: CC#C[SiH](O)OC.CC(C)Cl
barrier: 273 ± 3 kJ/mol
reaction energy: -192 ± 3 kJ/mol

reactant: CC#C[SiH2]O.COCC(C)Cl
product: CO[Si@@H](O)/C=C(/C)C[C@H](C)Cl
barrier: 333 ± 3 kJ/mol
reaction energy: -306 ± 3 kJ/mol

reactant: CC#C[SiH2]O.COCC(C)Cl
product: C/C(=C\COCC(C)Cl)[SiH2]O
barrier: 336 ± 9 kJ/mol
reaction energy: -105 ± 3 kJ/mol